Computed reactions and barriers (gas phase, electronic energies; products apart, ions in contact; closed-shell steps only; machine-learned potential)

reactant: OB(OC[c:2]1ccnc[cH:3]1)[OH:1]
product: OB1OC[C:2]2(C=CN=C[CH2:3]2)[O:1]1
bonds: broken O1-H4; formed O1-C2, C3-H4
reaction energy: 95 ± 3 kJ/mol
barrier: 294 ± 3 kJ/mol

reactant: OB(O)O[CH2:1]c1ccnc[cH:2]1
product: OB(O)O/[CH:1]=C1\C=CN=C[CH2:2]1
bonds: broken C1-H3; formed C2-H3
reaction energy: 97 ± 3 kJ/mol
barrier: 378 ± 4 kJ/mol

reactant: OB(OC[c:2]1ccnc[cH:3]1)[OH:1]
product: OB1OC[C@H:2]2C=CN=C[C@@H:3]2[O:1]1
bonds: broken O1-H4; formed O1-C3, C2-H4
reaction energy: 98 ± 3 kJ/mol
barrier: 379 ± 3 kJ/mol

reactant: CC1(NCN)C[CH2:1][N:2]1[OH:3]
product: CC1(NCN)C[CH:1]=[N:2]1.[OH2:3]
bonds: broken C1-H4, N2-O3; formed O3-H4
reaction energy: -77 ± 3 kJ/mol
barrier: 279 ± 3 kJ/mol

reactant: CC1(NCN)C[CH2:1][N:2]1[OH:3]
product: CC(C[CH3:1])(NCN)[N:2]=[O:3]
bonds: broken C1-N2, O3-H4; formed C1-H4
reaction energy: -5 ± 3 kJ/mol
barrier: 404 ± 3 kJ/mol

reactant: CCO[C:1](=O)[C:2](=O)[Br:3]
product: CCO[C:1](=O)[Br:3].[O+]#[C-:2]
bonds: broken C1-C2, C2-Br3; formed C1-Br3
reaction energy: 5 ± 2 kJ/mol
barrier: 170 ± 2 kJ/mol

reactant: O=C(Br)C([O:3][CH2:2][CH3:1])=[O:4]
product: O=C(Br)C(=[O:3])[OH:4].[CH2:1]=[CH2:2]
bonds: broken C1-H5, C2-O3; formed O4-H5
reaction energy: 80 ± 2 kJ/mol
barrier: 215 ± 2 kJ/mol

reactant: CO/[C:1](C)=C/[SiH3:2]
product: CO[CH:1](C)C=[SiH2:2]
bonds: broken Si2-H3; formed C1-H3
reaction energy: 92 ± 2 kJ/mol
barrier: 288 ± 2 kJ/mol

reactant: C/C([O:2][CH3:1])=[CH:3]\[SiH3]
product: CC(=[O:2])[CH:3]([SiH3])[CH3:1]
bonds: broken C1-O2; formed C1-C3
reaction energy: -98 ± 2 kJ/mol
barrier: 291 ± 2 kJ/mol

reactant: C[O:1]/[C:2](C)=[CH:3]/[SiH3]
product: C[C:2]#[C:3][SiH3].C[OH:1]
bonds: broken O1-C2, C3-H4; formed O1-H4
reaction energy: 91 ± 2 kJ/mol
barrier: 294 ± 2 kJ/mol

reactant: C[O:1]/[C:2](=C/[SiH3])[CH3:3]
product: C[OH:1].[SiH3]C=[C:2]=[CH2:3]
bonds: broken O1-C2, C3-H4; formed O1-H4
reaction energy: 124 ± 2 kJ/mol
barrier: 322 ± 2 kJ/mol

reactant: CC1=[C:1](Br)[C:2]1(C)C
product: CC([C:1]Br)=[C:2](C)C
bonds: broken C1-C2
reaction energy: 96 ± 9 kJ/mol
barrier: 125 ± 2 kJ/mol

reactant: C[C:1]1=[C:2]([Br:3])[C:4]1(C)C
product: C[C:1](=[C:2]=[C:4](C)C)[Br:3]
bonds: broken C1-C4, C2-Br3; formed C1-Br3
reaction energy: -81 ± 2 kJ/mol
barrier: 148 ± 9 kJ/mol

reactant: C[C:1]1=[C:2]([Br:3])[C:4]1(C)C
product: C[C:1]#[C:2][C:4](C)(C)[Br:3]
bonds: broken C1-C4, C2-Br3; formed Br3-C4
reaction energy: -82 ± 2 kJ/mol
barrier: 149 ± 9 kJ/mol

reactant: C[C:3]1(C)C(Br)=[C:2]1[CH3:1]
product: C[CH:3](C)C(Br)=[C:2]=[CH2:1]
bonds: broken C1-H4, C2-C3; formed C3-H4
reaction energy: -64 ± 2 kJ/mol
barrier: 270 ± 9 kJ/mol

reactant: C[C:2]1([CH3:3])C(Br)=C1[CH3:1]
product: C[C:2]1=C(Br)C1=[CH2:1].[CH4:3]
bonds: broken C1-H4, C2-C3; formed C3-H4
reaction energy: 105 ± 2 kJ/mol
barrier: 372 ± 2 kJ/mol

reactant: CCC1BCCC(=[NH:1])[NH:2]1
product: CCC1BCCC([NH2:1])=[N:2]1
bonds: broken N2-H3; formed N1-H3
reaction energy: -3 ± 3 kJ/mol
barrier: 183 ± 3 kJ/mol

reactant: CCC1NC(=[NH:3])[CH2:2]C[BH:1]1
product: CCC1[NH+]=C([NH2:3])[CH:2]2C[BH-:1]12
bonds: broken C2-H4; formed B1-C2, N3-H4
reaction energy: 13 ± 3 kJ/mol
barrier: 243 ± 3 kJ/mol

reactant: CCC1BCC[C:1](=[NH:2])[NH:3]1
product: CCC(BCC[C:1]#[N:2])[NH2:3]
bonds: broken C1-N3, N2-H4; formed N3-H4
reaction energy: 39 ± 3 kJ/mol
barrier: 276 ± 3 kJ/mol

reactant: N#[N+:2][CH2:1]C1C[O:3]1
product: C1C2[CH2:1][O+:3]12.N#[N:2]
bonds: broken C1-N2; formed C1-O3
reaction energy: -25 ± 2 kJ/mol
barrier: 39 ± 2 kJ/mol

reactant: N#[N+][CH2:1][CH:2]1C[O:3]1
product: N#[N+]/[CH:1]=[CH:2]/C[OH:3]
bonds: broken C1-H4, C2-O3; formed O3-H4
reaction energy: -69 ± 2 kJ/mol
barrier: 178 ± 2 kJ/mol

reactant: N#[N+][CH2:1][CH:2]1C[O:3]1
product: N#[N+]/[CH:1]=[CH:2]\C[OH:3]
bonds: broken C1-H4, C2-O3; formed O3-H4
reaction energy: -77 ± 2 kJ/mol
barrier: 181 ± 2 kJ/mol

reactant: OB(O)O[CH2:1][S:2][CH3:3]
product: OB(O)O[CH3:1].[S:2]=[CH2:3]
bonds: broken C1-S2, C3-H4; formed C1-H4
reaction energy: 103 ± 2 kJ/mol
barrier: 285 ± 2 kJ/mol

reactant: O[B:1](OCS[CH3:3])[OH:2]
product: O[B:1]1OCS[CH2:3]1.[OH2:2]
bonds: broken B1-O2, C3-H4; formed B1-C3, O2-H4
reaction energy: 125 ± 2 kJ/mol
barrier: 287 ± 2 kJ/mol

reactant: O[B:2](O)[O:1]CS[CH3:3]
product: O[B:2](O)[CH2:3]SC[OH:1]
bonds: broken O1-B2, C3-H4; formed O1-H4, B2-C3
reaction energy: 102 ± 2 kJ/mol
barrier: 315 ± 2 kJ/mol

reactant: OB(OC[S:2][CH3:3])[OH:1]
product: OB(OC[SH:2])[O:1][CH3:3]
bonds: broken O1-H4, S2-C3; formed O1-C3, S2-H4
reaction energy: 37 ± 2 kJ/mol
barrier: 359 ± 2 kJ/mol

reactant: OB(O)[O:2][CH2:1][S:3][CH3:4]
product: OB(O)[O:2][S:3][CH2:1][CH3:4]
bonds: broken C1-O2, S3-C4; formed C1-C4, O2-S3
reaction energy: 19 ± 2 kJ/mol
barrier: 393 ± 2 kJ/mol

reactant: CC([SH:1])[NH:2]OCN(O)CN
product: CC([S-:1])[NH2+:2]OCN(O)CN
bonds: broken S1-H3; formed N2-H3
reaction energy: 81 ± 3 kJ/mol
barrier: 150 ± 3 kJ/mol

reactant: C[CH:1](S)[NH:2][O:3]CN(O)CN
product: C[C:1](S)=[NH:2].NCN(O)C[OH:3]
bonds: broken C1-H4, N2-O3; formed O3-H4
reaction energy: -110 ± 3 kJ/mol
barrier: 242 ± 3 kJ/mol

reactant: CC(S)NOC[N:1](O)[CH2:2][NH2:3]
product: CC(S)NOC[NH:1]O.[CH2:2]=[NH:3]
bonds: broken N1-C2, N3-H4; formed N1-H4
reaction energy: 101 ± 3 kJ/mol
barrier: 267 ± 3 kJ/mol

reactant: NCN(O)C[O:4][NH:3][CH:2](S)[CH3:1]
product: NCN(O)C[O:4][CH:2](S)[NH:3][CH3:1]
bonds: broken C1-C2, N3-O4; formed C1-N3, C2-O4
reaction energy: -109 ± 3 kJ/mol
barrier: 359 ± 3 kJ/mol

reactant: C=C1[C@@H](N)C[C@H:2]([Cl:3])[CH2:1]1
product: C=C1C(N)C[CH:2]=[CH:1]1.[ClH:3]
bonds: broken C1-H4, C2-Cl3; formed Cl3-H4
reaction energy: 63 ± 2 kJ/mol
barrier: 223 ± 2 kJ/mol

reactant: C=C1C[C@@H:1]([Cl:2])[CH2:3][C@@H]1N
product: C=C1C[CH:1]=[CH:3]C1N.[ClH:2]
bonds: broken C1-Cl2, C3-H4; formed Cl2-H4
reaction energy: 79 ± 2 kJ/mol
barrier: 242 ± 2 kJ/mol

reactant: C=C1C[C@@H](Cl)[CH2:1][C@@H:2]1[NH2:3]
product: C=C1CC(Cl)[CH:1]=[CH:2]1.[NH3:3]
bonds: broken C1-H4, C2-N3; formed N3-H4
reaction energy: 45 ± 2 kJ/mol
barrier: 267 ± 2 kJ/mol

reactant: Cl[C@H]1C[C@H]([NH2:3])[C:2](=[CH2:1])C1
product: Cl[C@H]1C[C@H]2[C@@:2]([CH3:1])(C1)[NH:3]2
bonds: broken N3-H4; formed C1-H4, C2-N3
reaction energy: 39 ± 2 kJ/mol
barrier: 328 ± 2 kJ/mol

reactant: N[C@@H]1[C:2](=[CH2:1])C[C@@H](Cl)[CH2:3]1
product: N[C@@H]1[C@@:2]2([CH3:1])C[C@@H](Cl)[C@@H:3]12
bonds: broken C3-H4; formed C1-H4, C2-C3
reaction energy: 104 ± 2 kJ/mol
barrier: 374 ± 9 kJ/mol

reactant: C=[C:1]1C[C@@H](Cl)C[C@@H:2]1[NH2:3]
product: C=[CH:1]CC(Cl)C[CH:2]=[NH:3]
bonds: broken C1-C2, N3-H4; formed C1-H4
reaction energy: 55 ± 2 kJ/mol
barrier: 408 ± 2 kJ/mol

reactant: NC[C@]12CC(=S)[C@H:1](O1)[S:2]2
product: NCC1([S-:2])CC(=S)[CH:1]=[O+]1
bonds: broken C1-S2
reaction energy: 74 ± 9 kJ/mol
barrier: 83 ± 9 kJ/mol

reactant: NC[C@:1]12CC(=S)[C@H:2]([O:3]1)[S:4]2
product: NC[C:1](CC(=S)[CH:2]=[S:4])=[O:3]
bonds: broken C1-S4, C2-O3
reaction energy: -55 ± 3 kJ/mol
barrier: 94 ± 3 kJ/mol

reactant: CC(C)[CH:1]([CH3:2])[N:3](C)N
product: CC(C)[CH:1]=[CH2:2].C[NH:3]N
bonds: broken C1-N3, C2-H4; formed N3-H4
reaction energy: 88 ± 2 kJ/mol
barrier: 287 ± 2 kJ/mol

reactant: C[CH:1](C)[CH:2](C)[N:3](C)N
product: C[C:1](C)=[CH:2]C.C[NH:3]N
bonds: broken C1-H4, C2-N3; formed N3-H4
reaction energy: 75 ± 2 kJ/mol
barrier: 319 ± 2 kJ/mol

reactant: CC(C)[CH:1](C)[N:2](C)[NH2:3]
product: CC(C)/[C:1](C)=[N:2]\C.[NH3:3]
bonds: broken C1-H4, N2-N3; formed N3-H4
reaction energy: -56 ± 2 kJ/mol
barrier: 325 ± 2 kJ/mol

reactant: CC(C)[CH:1](C)[N:2](C)[NH2:3]
product: CC(C)/[C:1](C)=[N:2]/C.[NH3:3]
bonds: broken C1-H4, N2-N3; formed N3-H4
reaction energy: -62 ± 2 kJ/mol
barrier: 357 ± 2 kJ/mol